Calculated reactions (gas phase, electronic energies; relative to separate molecules; closed-shell steps only)

N[C@@H]1C[C@@H]1[C:2]#[N:1].O=CO/[N:4]=C/[NH2:3] → N[C@@H]1C[C@@H]1[C:2](=[NH:1])[N:4](C=[NH:3])OC=O (addition): broken N3-H5; formed N1-H5, C2-N4; barrier 25.3 ± 0.8 kcal/mol

---

CNB(C(C)Br)[C:1]#C[NH2:2] → CNB(C(C)Br)[CH:1]=C=[NH:2] (rearrangement): broken N2-H3; formed C1-H3; barrier 74.0 ± 0.6 kcal/mol

C[NH:1][B:2](C#CN)[CH:3](C)Br → C[CH2:3]Br.C[N:1]=[B:2]C#CN (fragmentation): broken N1-H4, B2-C3; formed C3-H4; barrier 88.2 ± 0.6 kcal/mol

---

CO/C(=C(\O)[CH2:2][OH:3])[NH2:1] → COC(C(O)=[CH2:2])=[NH:1].[OH2:3] (loss of water): broken N1-H4, C2-O3; formed O3-H4; barrier 36.1 ± 0.6 kcal/mol

N/C([O:2][CH3:1])=[C:3](/O)CO → NC(=[O:2])[C:3](O)(CO)[CH3:1] ([1,3] shift of a group): broken C1-O2; formed C1-C3; barrier 44.2 ± 2.1 kcal/mol

C[O:1]/[C:2](=C(\O)CO)[NH2:3] → C[OH:1].OCC(O)=[C:2]=[NH:3] (loss of methanol): broken O1-C2, N3-H4; formed O1-H4; barrier 61.0 ± 0.6 kcal/mol

CO/[C:1](N)=[C:2](\O)C[OH:3] → CO[C@@H:1](N)[C@:2]1(O)C[O:3]1 (rearrangement): broken O3-H4; formed C1-H4, C2-O3; barrier 67.3 ± 0.6 kcal/mol